Calculated reaction path (electronic energies, gas phase; from a machine-learned potential, ±0.6 kcal/mol)

C/C(N)=C1/CNC1N=O → C/C(N)=C1/CN/C1=[NH+]/[O-] ([1,2] hydrogen shift)

Reactant (Å):
C 0.131 1.017 1.805
C -0.190 0.969 0.346
N -0.601 2.181 -0.207
C -0.177 -0.155 -0.373
C -0.480 -0.506 -1.812
N -0.025 -1.895 -1.514
C 0.137 -1.603 -0.089
N 1.564 -1.779 0.336
O 1.662 -1.984 1.524
H 0.340 0.028 2.199
H -0.709 1.445 2.353
H 1.003 1.650 1.985
H -0.557 2.224 -1.213
H -0.177 2.992 0.214
H 0.125 -0.021 -2.580
H -1.536 -0.424 -2.082
H -0.705 -2.614 -1.710
H -0.493 -2.147 0.619

Transition state (Å), 40.2 kcal/mol above it:
C 0.383 1.096 1.762
C -0.098 1.010 0.352
N -0.601 2.178 -0.170
C -0.119 -0.119 -0.381
C -0.560 -0.433 -1.802
N 0.058 -1.774 -1.615
C 0.233 -1.527 -0.238
N 0.856 -2.386 0.646
O 1.247 -1.892 1.756
H 0.788 0.139 2.080
H -0.445 1.386 2.410
H 1.153 1.866 1.841
H -0.724 2.236 -1.165
H -0.303 3.032 0.265
H -0.089 0.131 -2.607
H -1.643 -0.458 -1.939
H -0.406 -2.610 -1.935
H -0.418 -2.494 0.537

Product (Å), at -10.5 kcal/mol:
C 0.388 1.151 1.734
C -0.086 1.061 0.322
N -0.535 2.246 -0.231
C -0.159 -0.081 -0.388
C -0.606 -0.403 -1.803
N -0.155 -1.818 -1.575
C 0.137 -1.480 -0.221
N 0.588 -2.272 0.702
O 0.879 -1.954 1.927
H 0.661 0.167 2.107
H -0.399 1.579 2.357
H 1.253 1.816 1.790
H -0.604 2.283 -1.233
H -0.158 3.085 0.174
H -0.058 0.073 -2.617
H -1.680 -0.314 -1.973
H -0.878 -2.513 -1.703
H 0.723 -3.245 0.432

Changing bonds at start, saddle and product (Å; atoms numbered as listed): C7-H18 1.09, 1.40, 1.97; N8-H18 2.11, 1.28, 1.02